Isomers by computed energy, kcal/mol (gas phase, electronic energies; best shapes found)

CCN(C)C(O)(CC)N=S < CCC1(CC)NSON1C < CCC(CC)(N=S)N(C)O
0.0, 16.3 ± 2.1, 33.9 ± 2.1

---

C=C(CBr)C(C)(CO)C(C)=O < CC/C(CBr)=C(/CO)C(C)=O < C=C(CBr)/C(=C\O)C(C)OC < C=C(CBr)/C(CO)=C(/C)OC
0.0, 0.3 ± 0.8, 20.4 ± 0.8, 23.8 ± 0.8

---

C=C(Cl)C(C)CNC(C)=O < C=C(Cl)[C@@H]1CN[C@@](C)(O)C1 < C=C(Cl)C(CN)CC(C)=O < C=NC(C)(O)CCC(=C)Cl
0.0, 10.5 ± 0.7, 13.7 ± 0.7, 26.1 ± 0.7

---

CCC(=N)SC/C=N/O < C/C=C1\NC(NO)CS1 < C/C=C(\N)SC/C=N/O < CC=C=NC(CS)NO
0.0, 1.8 ± 0.6, 7.0 ± 0.6, 28.5 ± 0.6

---

C[C@@]1(O)COC[C@@H]1Br < COCC(Br)C(C)=O < C=C(O)CC(Br)OC < C=C(O)C(Br)COC
0.0, 7.5 ± 0.6, 12.8 ± 0.6, 17.2 ± 0.6

---

O=C(O)NC=S < NC(=O)OC=S < N=C(O)OC=S
0.0, 10.7 ± 0.4, 31.2 ± 0.4

---

[BH2-]=C(/[NH+]=C\O)C(=C)C < [BH2-]=C(/[NH+]=C/O)C(=C)C < B[C@@]1(C(=C)C)N[C@H]1O < [BH3-][N+]1=C(C(=C)C)C1O
0.0, 7.9 ± 0.6, 11.7 ± 0.6, 19.0 ± 0.6

---

O=CC1=NC=CC1C=O < O=CC1=NC=CC12CO2 < O=CC1=NC=C2OCC21 < O=CC1=NCC2=C1CO2 < O=CC1=C2COC2C=N1 < O/C=C1/N=CC2OC=C12 < C=C1C(C=O)=[N+]=CC1[O-]
0.0, 23.1 ± 0.6, 39.2 ± 0.6, 43.2 ± 0.6, 44.1 ± 0.6, 49.4 ± 0.6, 65.4 ± 2.1

---

BNC(C)(O)OC(F)(F)F < C/C(=[NH+]\[BH2-]O)OC(F)(F)F < C/C(=N\[BH2-][OH2+])OC(F)(F)F
0.0, 3.5 ± 0.7, 15.0 ± 0.7

---

BCC1(Cl)CCCPC1 < BC[C@@]1(Cl)CCC[C@@H]1P < B/C=C(\Cl)CPCCC < B/C=C(\Cl)CCCPC
0.0, 8.0 ± 0.6, 16.8 ± 0.6, 17.2 ± 0.6